Calculated start, saddle point and product (gas phase, electronic energies; from a machine-learned potential, ±0.6 kcal/mol)

OC12NN1C=CC2=S → Oc1[nH+]nccc1[S-] (ring opening)

Start (Å)
O 0.5 -1.5 1.3
C 0.3 -0.7 0.3
N 1.0 -0.9 -1.0
N 1.3 0.3 -0.1
C 0.5 1.4 -0.6
C -0.8 1.2 -0.4
C -1.1 -0.1 0.2
S -2.4 -0.8 0.7
H -0.3 -1.8 1.6
H 1.7 -1.5 -0.8
H 1.0 2.2 -1.1
H -1.6 1.9 -0.7

Saddle point (Å), 18.8 kcal/mol above the start
O 0.5 -1.6 1.3
C 0.2 -0.9 0.2
N 1.0 -0.9 -0.9
N 1.4 0.4 -0.3
C 0.5 1.4 -0.6
C -0.8 1.1 -0.5
C -1.1 -0.1 0.1
S -2.4 -0.8 0.6
H -0.3 -1.5 1.8
H 1.8 -1.6 -0.7
H 0.9 2.4 -0.7
H -1.6 1.9 -0.7

Product (Å), -45.4 kcal/mol from the start
O 0.1 -2.1 0.9
C 0.2 -0.9 0.3
N 1.3 -0.6 -0.2
N 1.6 0.6 -0.8
C 0.6 1.4 -0.9
C -0.7 1.1 -0.4
C -1.0 -0.1 0.3
S -2.4 -0.7 0.9
H -0.9 -2.1 1.2
H 2.1 -1.2 -0.1
H 0.8 2.4 -1.4
H -1.5 1.9 -0.5

Changing bonds at start, saddle and product (Å; atoms numbered as listed): C2–N4 1.43, 1.85, 2.38


COC(Cl)/C(C)=C/N → CO/C=C(/C)C(N)Cl ([1,3] shift of a group)

Start (Å)
C 2.7 1.3 0.3
O 1.2 1.1 0.3
C 0.8 -0.1 -0.3
Cl 1.1 0.1 -2.2
C -0.6 -0.4 -0.1
C -1.1 -1.7 -0.6
C -1.4 0.5 0.6
N -2.7 0.2 0.9
H 2.8 2.2 0.8
H 3.0 1.4 -0.8
H 3.2 0.4 0.7
H 1.5 -0.9 -0.1
H -1.8 -2.1 0.1
H -1.6 -1.5 -1.6
H -0.3 -2.4 -0.8
H -0.9 1.4 1.0
H -3.2 1.1 1.1
H -3.2 -0.4 0.3

Saddle point (Å), 20.6 kcal/mol above the start
C 2.7 1.1 0.4
O 1.4 0.6 0.9
C 0.9 -0.4 0.2
Cl 0.2 1.7 -1.8
C -0.5 -0.6 0.2
C -1.1 -1.8 -0.5
C -1.3 0.5 0.5
N -2.6 0.5 0.3
H 2.5 2.2 0.4
H 2.9 0.7 -0.6
H 3.4 0.8 1.1
H 1.5 -1.0 -0.4
H -1.8 -2.4 0.1
H -1.5 -1.5 -1.4
H -0.3 -2.5 -0.8
H -0.8 1.4 0.9
H -3.1 1.4 0.4
H -3.1 -0.3 -0.1

Product (Å), 2.2 kcal/mol from the start
C 2.9 0.9 0.6
O 1.4 0.9 0.6
C 0.9 -0.3 0.1
Cl -1.5 1.5 -1.7
C -0.4 -0.4 -0.2
C -0.9 -1.7 -0.7
C -1.3 0.8 -0.0
N -2.5 0.4 0.6
H 3.2 1.8 1.0
H 3.2 0.8 -0.4
H 3.3 0.1 1.2
H 1.6 -1.1 -0.0
H -1.7 -2.1 -0.0
H -1.5 -1.5 -1.7
H -0.2 -2.4 -0.9
H -0.8 1.6 0.5
H -3.1 1.2 0.7
H -3.0 -0.3 0.0

Bond lengths, start to saddle to product (Å; atoms in order): C3–Cl4 1.86, 2.89, 3.56; Cl4–C7 3.73, 2.99, 1.88